Loss of ammonia: 6 computed examples (electronic energies, gas phase; products apart; closed-shell steps only; ±0.5 kcal/mol)

(barrier, reaction energy; kcal/mol)
CN(N)C1(C(=O)NO)CC1 | C=NC1(C(=O)NO)CC1.N | 71.2 | -9.6
C=C1CC1(N)CN | C=C1C=C1CN.N | 64.5 | 32.0
CC(N)(Cl)ON | C=C(Cl)ON.N | 88.7 | 28.6
CNC[C@@H](C)O[C@@H](N)O | CNCC(C)OC=O.N | 40.8 | 0.8
CCSCNN | CCSC=N.N | 67.6 | -16.2
C=C(NCN)OC | C=NC(=C)OC.N | 53.7 | 15.2